Easiest reactions found, calculated (gas phase, no zero-point energy; reactants and products apart; closed-shell steps only)

Reactions of C[C@H]1[C@@H]2S[C@]12O.F/C=C\C(=S)S

| product | reaction energy (kcal/mol) | barrier (kcal/mol) | kind |
|---|---|---|---|
| C[C@H]1[C@@H]2S[C@]12O[C@H](F)C=C(S)S | -12.7 ± 0.8 | 20.7 ± 0.8 | addition |

* * *

Reactions of C#CC(S)Cl.CC1(C)CS1

| product | reaction energy (kcal/mol) | barrier (kcal/mol) | kind |
|---|---|---|---|
| C=C(C[C@]1(C)CS1)[C@@H](S)Cl | -41.3 ± 0.7 | 73.0 ± 0.8 | addition |
| C=C([C@H](S)Cl)[C@H]1SC1(C)C | -43.0 ± 0.7 | 74.3 ± 2.1 | addition |

* * *

Reactions of ON1CCOC1Cl

| product | reaction energy (kcal/mol) | barrier (kcal/mol) | kind |
|---|---|---|---|
| OC1OCCN1Cl | -11.3 ± 0.5 | 44.0 ± 0.5 |  |
| [O-][NH+]1CCOC1Cl | 28.1 ± 0.5 | 56.9 ± 0.5 | [1,2] hydrogen shift |
| ClC1N=CCO1.O | -25.5 ± 0.5 | 59.1 ± 0.5 | loss of water |
| ClC1=NCCO1.O | -28.5 ± 0.5 | 67.8 ± 0.5 | loss of water |
| C=CN(O)C(O)Cl | 5.3 ± 0.5 | 88.9 ± 0.5 |  |
| O=NCCOCCl | 22.5 ± 0.5 | 106.5 ± 0.5 |  |

* * *

Reactions of C=CC(CC)CC(=S)CCl

| product | reaction energy (kcal/mol) | barrier (kcal/mol) | kind |
|---|---|---|---|
| CCC1CCS/C(=C/Cl)C1 | -19.9 ± 0.7 | 42.1 ± 0.7 |  |
| CCC1C=C(CCl)SCC1 | -19.9 ± 0.7 | 53.7 ± 0.7 |  |
| C=C(S)CCl.C=C=CCC | 36.6 ± 0.7 | 59.5 ± 0.7 |  |
| C/C=C/CC(=S)CCl.C=C | 24.5 ± 0.7 | 60.3 ± 0.7 | loss of ethylene |
| C=CC(C=C=S)CC.CCl | 26.8 ± 0.7 | 79.2 ± 0.7 | loss of chloromethane |

* * *

Reactions of CC1CC(C=C=CBr)=CO1

| product | reaction energy (kcal/mol) | barrier (kcal/mol) | kind |
|---|---|---|---|
| C#C/C=C1/C[C@H](C)O[C@H]1Br | -0.6 ± 0.7 | 29.7 ± 0.7 | [1,5] shift of a group |
| C[C@H]1C[C@@]1(C=O)C=C=CBr | 11.1 ± 0.7 | 51.6 ± 0.7 | [1,3] shift of a group |
| CC1C/C(=C/C#CBr)CO1 | 10.8 ± 0.7 | 52.7 ± 0.7 | [1,5] hydrogen shift |
| C=CCC(C=O)C=C=CBr | 12.4 ± 0.7 | 74.5 ± 0.7 |  |

* * *

Reactions of O=C=CP(O)S

| product | reaction energy (kcal/mol) | barrier (kcal/mol) | kind |
|---|---|---|---|
| O=C(S)/C=P/O | 7.0 ± 0.4 | 25.9 ± 0.4 | [1,3] shift of a group |
| O.O=C=CP=S | 16.5 ± 0.4 | 32.4 ± 0.4 | loss of water |
| C=C=O.OP=S | 7.2 ± 0.4 | 35.8 ± 0.4 | loss of ketene |
| O=C=CP=O.S | 20.7 ± 0.4 | 37.5 ± 0.4 | loss of hydrogen sulfide |
| O=C(O)/C=P/S | -0.5 ± 0.4 | 37.8 ± 0.4 | [1,3] shift of a group |
| C#CO.O=PS | 48.4 ± 0.5 | 39.2 ± 0.4 |  |
| C=C=O.O=PS | 14.8 ± 0.4 | 39.9 ± 0.4 | loss of ketene |